Isomers, calculated energies in eV (electronic energies, gas phase; best shapes found; machine-learned potential, ±0.03 eV)

ON1C(=S)CCC=C1F < FC12CCCC(=S)N1O2 < O[N+]1=C(F)CCC=C1[S-] < O[N+]1=C(F)C=CCC1[S-]
0.00, 0.51, 0.77, 0.94

CCC1(C)SC1(C)C < C/C=C(\C)C(C)(C)S < CC(C)=C(C)C(C)S
0.00, 0.24, 0.25

FC(F)C1C=NN=N1 < [N-]=[N+]=N/C=C/C(F)F < N=NN=C=CC(F)F < FC(F)[C@@H]1[C@H]2N=NN21
0.00, 0.19, 1.35, 2.11

O/N=C1/SC(=S)C1(O)F < O=C(F)C1(S)S/C1=N/O < O=N[C@@]12S[C@]1(S)[C@]2(O)F
0.00, 0.16, 2.23